Calculated start, saddle point and product (gas phase, no zero-point energy; machine-learned potential, ±0.7 kcal/mol)

CO/C=C/[N+](C)(C)[C-](F)F → CO/C=C1\[C-](F)[N+]1(C)C.F (loss of hydrogen fluoride)

Reactant (Å):
C 0.277 -0.888 0.824
C -0.547 0.092 0.460
N -0.281 1.032 -0.590
C 1.050 0.922 -1.195
C -0.515 2.412 -0.129
O -0.064 -1.723 1.836
C 0.634 -2.958 1.814
H 1.250 -1.051 0.379
H -1.523 0.197 0.908
H 1.096 1.652 -1.999
H 1.819 1.121 -0.450
H 1.168 -0.071 -1.617
H -1.502 2.465 0.319
H -0.481 3.059 -1.002
H 0.245 2.690 0.598
H 0.357 -3.486 2.721
H 0.348 -3.551 0.944
H 1.713 -2.793 1.805
C -1.368 0.844 -1.937
F -2.557 0.856 -1.242
F -1.181 -0.495 -2.169

Transition state (Å), 64 kcal/mol above it:
C 0.276 -0.808 0.803
C -0.681 0.011 0.359
N -0.221 0.960 -0.736
C 1.176 0.881 -1.257
C -0.497 2.352 -0.276
O 0.014 -1.632 1.858
C 0.671 -2.881 1.760
H 1.305 -0.877 0.447
H -2.211 0.350 0.506
H 1.279 1.574 -2.091
H 1.841 1.172 -0.450
H 1.388 -0.133 -1.578
H -1.540 2.395 0.019
H -0.293 3.040 -1.094
H 0.148 2.546 0.574
H 0.493 -3.407 2.693
H 0.270 -3.468 0.930
H 1.747 -2.751 1.618
C -1.115 0.742 -1.926
F -3.129 0.753 0.351
F -0.984 -0.492 -2.234

Product (Å), at 12 kcal/mol:
C 0.235 -1.017 0.833
C -0.342 -0.306 -0.125
N 0.090 0.851 -0.857
C 1.062 0.658 -1.930
C 0.128 2.152 -0.190
O -0.357 -2.106 1.365
C 0.385 -2.712 2.412
H 1.215 -0.749 1.214
H -2.540 1.282 -0.503
H 0.943 1.460 -2.655
H 2.070 0.681 -1.520
H 0.877 -0.297 -2.409
H -0.726 2.225 0.476
H 0.060 2.933 -0.943
H 1.060 2.250 0.367
H -0.215 -3.538 2.778
H 1.339 -3.092 2.041
H 0.562 -2.004 3.224
C -1.407 0.155 -0.985
F -3.061 2.034 -0.147
F -1.439 -0.535 -2.169

Changing bonds at start, saddle and product (Å; atoms numbered as listed): C2–H9 1.08, 1.57, 2.74; C19–F20 1.38, 3.04, 2.64; C2–C19 2.64, 2.44, 1.45; H9–F20 2.48, 1.01, 0.98


CCCC(C)C(=N)OCO → C=O.CCCC(C)C(N)=O (loss of formaldehyde)

Reactant (Å):
C 0.658 1.899 2.317
C -0.481 0.890 2.263
C -0.784 0.390 0.853
C 0.405 -0.277 0.143
C 0.954 -1.459 0.926
C -0.022 -0.662 -1.250
N -0.229 -1.827 -1.724
O -0.202 0.429 -2.018
C -0.762 0.171 -3.313
O 0.098 -0.520 -4.141
H 1.611 1.447 2.041
H 0.770 2.308 3.321
H 0.475 2.730 1.635
H -1.388 1.348 2.657
H -0.257 0.047 2.920
H -1.605 -0.331 0.894
H -1.125 1.227 0.242
H 1.193 0.469 0.015
H 0.168 -2.184 1.147
H 1.747 -1.964 0.377
H 1.367 -1.127 1.877
H -0.062 -2.533 -1.017
H -1.698 -0.367 -3.158
H -0.930 1.152 -3.739
H 0.140 -1.412 -3.771

Transition state (Å), 18 kcal/mol above it:
C -1.190 1.518 3.092
C -0.112 0.734 2.357
C -0.501 0.455 0.910
C 0.600 -0.244 0.114
C 0.833 -1.688 0.569
C 0.329 -0.254 -1.368
N -0.871 -0.322 -1.882
O 1.365 -0.231 -2.126
C 1.010 -0.311 -3.743
O -0.049 0.377 -4.023
H -1.373 2.476 2.605
H -0.902 1.715 4.123
H -2.130 0.968 3.106
H 0.826 1.295 2.370
H 0.077 -0.204 2.879
H -1.411 -0.153 0.901
H -0.747 1.403 0.424
H 1.531 0.312 0.232
H 1.148 -1.716 1.610
H -0.084 -2.270 0.473
H 1.607 -2.160 -0.033
H -1.645 -0.276 -1.244
H 1.958 0.065 -4.128
H 0.937 -1.405 -3.798
H -0.802 -0.027 -3.017

Product (Å), at 1 kcal/mol:
C -1.270 1.438 3.206
C -0.149 0.696 2.492
C -0.473 0.448 1.024
C 0.653 -0.242 0.259
C 0.858 -1.693 0.700
C 0.493 -0.241 -1.253
N -0.764 -0.125 -1.742
O 1.463 -0.400 -1.982
C 0.925 -0.297 -4.624
O -0.154 0.245 -4.670
H -1.462 2.401 2.732
H -1.025 1.621 4.251
H -2.196 0.863 3.176
H 0.777 1.273 2.558
H 0.038 -0.253 2.998
H -1.388 -0.154 0.966
H -0.694 1.412 0.556
H 1.583 0.303 0.434
H 1.112 -1.750 1.756
H -0.052 -2.272 0.534
H 1.666 -2.147 0.129
H -1.528 0.107 -1.138
H 1.853 0.252 -4.834
H 1.032 -1.361 -4.385
H -0.892 -0.067 -2.740

Bond lengths, start to saddle to product (Å; atoms in order): O8–C9 1.43, 1.66, 2.70; O10–H25 0.97, 1.32, 2.09; N7–H25 2.12, 1.17, 1.01


C#CC(C)(C)C(C)C → C=C=C(C)C.C=CC (loss of propene)

Reactant (Å):
C 2.112 -1.732 -0.180
C 1.023 -1.213 -0.183
C -0.306 -0.585 -0.186
C -1.226 -1.371 0.757
C -0.892 -0.664 -1.601
C -0.196 0.895 0.271
C 0.389 1.035 1.672
C 0.609 1.749 -0.702
H 3.068 -2.193 -0.177
H -2.203 -0.887 0.805
H -1.361 -2.385 0.385
H -0.817 -1.434 1.762
H -0.217 -0.243 -2.341
H -1.837 -0.120 -1.639
H -1.080 -1.702 -1.870
H -1.226 1.267 0.288
H 0.416 2.087 1.958
H -0.192 0.503 2.423
H 1.410 0.652 1.698
H 0.136 1.821 -1.679
H 1.610 1.337 -0.835
H 0.711 2.760 -0.309

Transition state (Å), 61 kcal/mol above it:
C 1.968 -1.198 0.607
C 0.940 -1.386 -0.110
C -0.326 -0.916 -0.367
C -1.435 -1.543 0.456
C -0.735 -0.613 -1.788
C -0.127 1.016 0.545
C 0.793 0.975 1.606
C 0.214 1.947 -0.592
H 2.881 -1.697 0.872
H -2.338 -0.933 0.400
H -1.684 -2.534 0.073
H -1.140 -1.643 1.499
H 0.075 -0.171 -2.362
H -1.594 0.059 -1.804
H -1.038 -1.538 -2.281
H -1.176 0.900 0.785
H 1.579 1.721 1.622
H 0.462 0.637 2.580
H 1.662 -0.095 1.210
H -0.508 1.918 -1.402
H 1.196 1.698 -0.999
H 0.261 2.975 -0.229

Product (Å), at 20 kcal/mol:
C 1.815 -1.379 0.273
C 0.595 -1.425 -0.198
C -0.627 -1.449 -0.668
C -1.764 -2.053 0.110
C -0.964 -0.874 -2.018
C 0.187 1.778 1.122
C 0.900 1.870 2.243
C 0.638 2.282 -0.210
H 2.516 -2.181 0.086
H -2.550 -1.312 0.270
H -2.209 -2.878 -0.450
H -1.433 -2.426 1.075
H -0.083 -0.482 -2.516
H -1.696 -0.070 -1.914
H -1.413 -1.639 -2.654
H -0.787 1.302 1.158
H 1.878 2.337 2.248
H 0.529 1.483 3.181
H 2.145 -0.537 0.868
H 0.678 1.470 -0.936
H 1.627 2.732 -0.144
H -0.053 3.030 -0.600

Changing bonds at start, saddle and product (Å; atoms numbered as listed): C3–C6 1.55, 2.15, 3.78; C7–H19 1.09, 1.44, 3.04; C1–H19 3.12, 1.29, 1.08